Loss of isocyanic acid: 7 computed examples (electronic energies, gas phase; products apart; closed-shell steps only; ±0.6 kcal/mol)

(reaction energy; kcal/mol)
CC(CF)SOC#N | CC(=S)CF.N=C=O | -24.1
C/C(O)=C/OC(N)=O | C/C(O)=C/O.N=C=O | 21.5
C=C(C)C(=C)C(N)=O | C=C=C(C)C.N=C=O | 27.6
C=C(C)C(=C)C(N)=O | C=CC(=C)C.N=C=O | 14.4
CCC(=O)COC#N | CCC=C=O.N=C=O | -7.5
NC(=O)C1CS1 | C1CS1.N=C=O | 18.5
CC(C#N)CC(N)=O | CC(C)C#N.N=C=O | 15.7